[4+2] cycloaddition, calculated (gas phase, no zero-point energy; relative to separate molecules; from a machine-learned potential, ±0.8 kcal/mol)

reaction energy in kcal/mol
C=C1CC1(O)Br.FC1=CC=CC1 → O[C@@]1(Br)C[C@]12C[C@@H]1C=C[C@@]2(F)C1: -44
C=C1OOC1=C=C=O.N=NC(=O)Cl → C=C1OO/C1=C1/NN=C(Cl)OC1=O: -44
C=C=NC#CC.CC(=S)PCS → C=C1N=C=C(C)SC1(C)PCS: -33
Brc1ccncc1.CC1=C(CO)C1 → C[C@@]12C[C@]1(CO)[C@@H]1C=N[C@H]2C=C1Br: -26
C=C=CC#CS.CC(Br)C1=NC1 → C=C1C=C=C(S)N2C[C@@]12[C@@H](C)Br: -38
C#C/N=C(/C)F.O=C1C2NP12 → C[C@@]1(F)N=C=C[C@@]2(O1)[C@H]1NP12: -12
C/N=N\C=O.CC(=S)OCCl → CN1N=COC(C)(OCCl)S1: -18
C#CC1=C(N=C)OO1.CP(N)C#CN → C=NC12OOC1=C=CC(P(C)N)=C2N: -33
C1=C[C@H]2C[C@@H]12.C=C(P)C#CBr → PC1=C=C(Br)[C@@H]2[C@@H]3C[C@@H]3[C@@H]2C1: -43
C/C=C/C#CO.CC(C)=CSS → C[C@@H]1C=C=C(O)C(C)(C)[C@H]1SS: -25
C/C=C/C#CO.CC(C)=CSS → C[C@@H]1C=C=C(O)[C@H](SS)C1(C)C: -24
CC#CC[SiH3].N=CC=C=O → Cc1c(C[SiH3])[nH]ccc1=O: -75